Easiest reactions found, calculated (gas phase, no zero-point energy; products apart; machine-learned potential, ±0.03 eV)

Reactant: CC(=O)OCOCC=N
Product: C=CN.CC(=O)OC=O
Barrier: 2.24 eV
Reaction energy: +0.15 eV

Reactant: CC(=O)OCOCC=N
Product: CC(=O)OCO/C=C/N
Barrier: 3.07 eV
Reaction energy: +0.16 eV

Reactant: CC(=O)OCOCC=N
Product: CC(=O)/N=C\COCO
Barrier: 3.15 eV
Reaction energy: +0.35 eV

Reactant: CC(=O)OCOCC=N
Product: C=C(O)OCOCC=N
Barrier: 3.41 eV
Reaction energy: +1.24 eV

Reactant: CC(=O)OCOCC=N
Product: C=C=O.N=CCOCO
Barrier: 3.49 eV
Reaction energy: +1.66 eV

Reactant: CC(=O)OCOCC=N
Product: C=C=N.CC(=O)OCO
Barrier: 3.80 eV
Reaction energy: +0.73 eV

Reactant: OCC(O)S/C(Br)=C(/F)Cl
Product: FC(Cl)C(=S)Br.O=CCO
Barrier: 1.67 eV
Reaction energy: +0.41 eV

Reactant: OCC(O)S/C(Br)=C(/F)Cl
Product: F/C(Cl)=C(/S)Br.O=CCO
Barrier: 2.35 eV
Reaction energy: +0.71 eV